Isomers by computed energy, kJ/mol (electronic energies, gas phase; best shapes found)

isomer,energy
CCC(=O)C(=O)C(C)SC,0
C/C=C(\O)C(=O)C(C)SC,10 ± 3
CC/C(O)=C1\OCSC1C,63 ± 3
C/C=C(O)/C(O)=C(/C)SC,68 ± 3
C=C/C(O)=C(\O)C(C)SC,89 ± 3
CS[C@@H](C)[C@@]1(O)C(=O)[C@@H]1C,159 ± 3
CS[C@@H](C)/C(O)=C1/O[C@@H]1C,187 ± 3
C=[S+]C(C)/C([O-])=C(/O)CC,194 ± 9